Calculated reactions, lowest barriers found (electronic energies, gas phase; products apart; ±0.4 kcal/mol)

O[C@@H]1[C@@H](O)N1[SiH3]

| product | reaction energy (kcal/mol) | barrier (kcal/mol) | kind |
|---|---|---|---|
| OC1C=N1.O[SiH3] | 12.5 | 39.9 |  |
| O=CC(O)N[SiH3] | -20.5 | 41.1 |  |
| OC(O)/C=N\[SiH3] | -12.4 | 54.5 |  |